Isomers, calculated energies in kcal/mol (electronic energies, gas phase; best shapes found)

C=CCCOB([O-])O < C=C(CCO)B([O-])O < C=C1CCO[B-]1(O)O < C=C1OCC[B-]1(O)O < C=C(C[CH-]O)B(O)O
0.0, 9.8 ± 0.6, 10.0 ± 0.6, 32.5 ± 0.6, 65.9 ± 0.6

CC/C=C1/PC1C < CC=C=C(P)CC < CCC#CC(C)P
0.0, 5.7 ± 0.5, 6.5 ± 0.5

CC[C@@]1(C)N=CC[C@H]1C=O < CC/C(C)=C1\C=CNC1O < CC/C(C)=C(/C=O)CC=N < C/C=C(C)\C(=C\O)CC=N < CCC(C)/C(=C/[O-])CC#[NH+]
0.0, 6.2 ± 0.7, 11.9 ± 0.7, 18.5 ± 0.7, 60.7 ± 0.7

C=C1CC[C@@H]2C(=O)C=N[C@]12O < CC1=C(O)C(C(=O)C#N)CC1 < C=C1CCC(C(O)=C=N)C1=O < C=C1CC[C@@H]2C(O)=C=N[C@]12O
0.0, 0.3 ± 2.1, 26.7 ± 2.1, 73.8 ± 2.1